Ring closure (ring of 4): 12 computed examples (gas phase, no zero-point energy; closed-shell steps only; machine-learned potential, ±0.6 kcal/mol)

reaction energy, barrier in kcal/mol
C=NC(=C=O)OCOC → COCOC1=NCC1=O: -18.7, 22.0
C/C(=C\CO)C(=S)C(O)CN → CC1=C([C@@H](O)CN)S[C@@H]1CO: -1.4, 28.0
C=C1POCC(N)C1=C=N → N=C1CC2=C1C(N)COP2: -2.2, 33.5
C=C(O)/N=C/C(C)N → C[C@@H](N)[C@@H]1CC(O)=N1: -3.7, 33.8
C/C(C=S)=C/CNCl → CC1=CSC1CNCl: 1.5, 33.9
CC/C=C(\CC)N=O → CCC1=NOC1CC: -3.1, 34.1
C=C(O)/N=C/C(C)N → C[C@@H](N)[C@H]1CC(O)=N1: -3.2, 34.2
C=C(N)/C(Br)=C/C → CC1CC(N)=C1Br: 3.9, 38.5
C/C=C/C(=C\Br)N(C)N → C[C@@H]1C=C(N(C)N)[C@@H]1Br: 2.0, 44.2
C=C([SiH3])/C=C/CN → NCC1C=C([SiH3])C1: 9.6, 44.4
C#CN1C=NN1 → [C-]1=C[NH+]2N=CN12: 48.7, 56.9
C=C(S)C(N)=O → NC1=C(S)CO1: 36.7, 57.3